Computed reactant, transition state and product (electronic energies, gas phase; ±0.8 kcal/mol)

[BH3-][O+]=S(=O)(Cl)Cc1ccc(C(F)(F)F)cc1 → BO[SH](=O)(Cl)Cc1ccc(C(F)(F)F)cc1 ([1,3] hydrogen shift)

Reactant (Å):
C 0.4 1.8 1.2
S -1.4 1.9 1.4
O -1.7 3.0 2.2
O -1.8 0.6 1.9
Cl -2.1 2.1 -0.4
C 0.8 0.7 0.3
C 0.8 -0.6 0.7
C 1.2 -1.6 -0.2
C 1.6 -1.3 -1.5
C 2.0 -2.4 -2.4
F 2.7 -3.4 -1.8
F 0.9 -3.0 -2.9
F 2.8 -2.0 -3.4
C 1.6 -0.0 -1.9
C 1.2 1.0 -1.0
H 0.6 2.8 0.8
H 0.7 1.6 2.2
H 0.5 -0.9 1.7
H 1.2 -2.7 0.2
H 2.0 0.2 -2.9
H 1.2 2.0 -1.3
B -3.5 -0.0 1.9
H -3.5 -0.7 1.0
H -3.6 -0.5 3.0
H -4.1 1.0 1.7

Transition state (Å), 30.7 kcal/mol above it:
C 0.1 1.7 1.2
S -1.7 1.7 1.5
O -1.8 2.8 2.4
O -1.7 0.2 1.9
Cl -2.1 2.1 -0.6
C 0.6 0.6 0.3
C 0.9 -0.7 0.7
C 1.4 -1.7 -0.1
C 1.7 -1.3 -1.4
C 2.2 -2.4 -2.3
F 2.9 -3.3 -1.7
F 1.2 -3.1 -2.9
F 2.9 -1.9 -3.3
C 1.4 -0.1 -1.9
C 0.9 0.9 -1.1
H 0.3 2.7 0.8
H 0.5 1.6 2.2
H 0.6 -0.9 1.8
H 1.6 -2.6 0.3
H 1.7 0.2 -2.9
H 0.7 1.9 -1.5
B -3.2 -0.0 1.9
H -3.6 -0.4 0.9
H -3.8 0.0 3.0
H -3.2 1.6 1.4

Product (Å), at -2.7 kcal/mol:
C 0.2 1.8 1.1
S -1.5 2.0 1.3
O -2.1 3.0 2.1
O -1.6 0.7 2.4
Cl -1.5 3.3 -0.6
C 0.6 0.7 0.2
C 0.8 -0.6 0.8
C 1.1 -1.7 -0.0
C 1.3 -1.4 -1.4
C 1.6 -2.6 -2.3
F 2.3 -3.6 -1.7
F 0.5 -3.2 -2.8
F 2.4 -2.2 -3.3
C 1.2 -0.2 -1.9
C 0.8 0.9 -1.1
H 0.6 2.8 0.8
H 0.5 1.6 2.2
H 0.6 -0.8 1.8
H 1.2 -2.7 0.4
H 1.3 -0.0 -3.0
H 0.7 1.9 -1.5
B -2.5 -0.3 2.2
H -3.3 -0.2 1.3
H -2.6 -1.1 3.0
H -2.3 1.3 0.4

Bond lengths, start to saddle to product (Å; atoms in order): B22–H25 1.20, 1.68, 2.38; S2–H25 2.85, 1.44, 1.34


OC1=C2CC(CO2)C1 → O=C1C[C@@H]2C[C@@]1(O)C2 ([1,3] shift of a group)

Reactant (Å):
O 1.3 0.2 -2.0
C 0.4 -0.4 -1.2
C -0.8 0.0 -1.0
C -1.3 -0.6 0.3
C -0.0 -0.3 1.0
C 0.0 1.3 0.7
O -0.8 1.4 -0.6
C 1.0 -1.0 0.0
H 0.8 1.0 -2.4
H -2.2 -0.2 0.7
H -1.5 -1.7 0.2
H 0.1 -0.4 2.1
H -0.5 1.9 1.4
H 1.0 1.6 0.5
H 0.8 -2.1 0.2
H 2.0 -0.8 0.1

Transition state (Å), 19.4 kcal/mol above it:
O 1.3 0.2 -2.0
C 0.4 -0.5 -1.3
C -0.8 0.0 -1.0
C -1.3 -0.6 0.3
C 0.0 -0.3 1.0
C 0.1 1.2 0.9
O -0.9 1.3 -1.0
C 1.0 -1.0 0.0
H 0.8 1.0 -2.3
H -2.2 -0.1 0.7
H -1.5 -1.7 0.3
H 0.1 -0.6 2.0
H -0.6 1.8 1.4
H 1.1 1.7 0.7
H 0.8 -2.1 0.2
H 2.0 -0.8 0.1

Product (Å), at -62.2 kcal/mol:
O 1.2 0.9 -1.8
C 0.5 0.4 -0.7
C -1.0 0.2 -0.8
C -1.4 -0.4 0.5
C 0.0 -0.5 1.1
C 0.6 0.9 0.8
O -1.6 0.5 -1.8
C 0.9 -1.0 -0.1
H 0.5 1.1 -2.4
H -2.1 0.2 1.0
H -1.8 -1.4 0.3
H 0.1 -0.9 2.1
H 0.0 1.8 1.0
H 1.7 1.0 1.1
H 0.6 -1.9 -0.6
H 2.0 -1.1 0.2

Bond lengths, start to saddle to product (Å; atoms in order): C6–O7 1.48, 2.14, 3.40; C2–C6 2.57, 2.82, 1.56


O=C=C1OCCC(=O)O1 → O=C1CCOC(=O)C1=O ([1,3] shift of a group)

Reactant (Å):
O 1.9 -1.3 2.7
C 1.4 -0.6 1.9
C 0.9 0.2 1.1
O 1.5 0.4 -0.2
C 0.5 0.0 -1.2
C -0.9 -0.2 -0.6
C -1.2 0.8 0.5
O -2.2 1.4 0.6
O -0.2 1.0 1.4
H 0.5 0.8 -1.9
H 0.8 -0.9 -1.7
H -1.7 -0.2 -1.3
H -0.9 -1.2 -0.1

Transition state (Å), 37.5 kcal/mol above it:
O 0.9 -0.9 2.9
C 0.7 -0.3 1.9
C 1.1 0.6 0.9
O 1.6 0.0 -0.2
C 0.6 0.0 -1.3
C -0.8 -0.4 -0.6
C -1.0 0.2 0.8
O -1.9 0.4 1.5
O 0.2 1.6 0.7
H 0.5 1.0 -1.7
H 0.9 -0.7 -2.0
H -1.6 0.0 -1.2
H -0.9 -1.4 -0.5

Product (Å), at -26.3 kcal/mol:
O -0.3 1.3 2.4
C 0.0 0.6 1.4
C 1.4 0.9 0.7
O 1.4 0.5 -0.6
C 0.2 0.1 -1.2
C -0.5 -1.0 -0.5
C -0.9 -0.5 0.9
O -1.8 -0.9 1.6
O 2.3 1.3 1.3
H -0.5 1.0 -1.3
H 0.5 -0.2 -2.2
H -1.4 -1.3 -1.0
H 0.1 -1.8 -0.4

Bond lengths, start to saddle to product (Å; atoms in order): C7–O9 1.38, 1.82, 3.69; C2–C7 3.32, 2.07, 1.55